Lowest calculated barriers found (gas phase, no zero-point energy; reactants and products apart; closed-shell steps only)

**CC[C@]1(S)CN[C@H](CF)C1**

| product | reaction energy (kJ/mol) | barrier (kJ/mol) | kind |
|---|---|---|---|
| CCC1=CC(CF)NC1.S | 87 ± 3 | 278 ± 3 | loss of hydrogen sulfide |
| CCC(=S)CNC(C)CF | 52 ± 3 | 316 ± 3 |  |
| CCC(=S)CC(CF)NC | 64 ± 3 | 318 ± 3 |  |
| CC.FCC1CC(=S)CN1 | 82 ± 3 | 345 ± 3 | loss of ethane |
| CCC(S)(CN)C/C=C\F | 54 ± 3 | 349 ± 3 |  |
| CC[C@H]1CN[C@H](CF)[C@H]1S | 13 ± 3 | 371 ± 3 |  |
| C=N[C@H](CF)C[C@H](S)CC | 57 ± 3 | 441 ± 3 |  |


**C=C(C)[C@H](C)[C@@H]1N/C1=C/N**

| product | reaction energy (kJ/mol) | barrier (kJ/mol) | kind |
|---|---|---|---|
| C[C@@H]1[C@@H]2N=C2[C@@H](N)C1(C)C | 7 ± 3 | 167 ± 3 |  |
| C=C(C)C(C)/C=N/C=C\N | -117 ± 3 | 273 ± 3 |  |


**CN=C=NSC.CPC(=O)CF**

| product | reaction energy (kJ/mol) | barrier (kJ/mol) | kind |
|---|---|---|---|
| C=N/C(=N\SC)OC(CF)PC | -45 ± 4 | 170 ± 4 | addition |


**CC#C[C@H]1N=C(NC)[C@H]1C**

| product | reaction energy (kJ/mol) | barrier (kJ/mol) | kind |
|---|---|---|---|
| CC#C/C=N\C(=C\C)NC | 27 ± 3 | 151 ± 3 | ring opening |
| C=C=C=CC(C)C(=N)NC | 6 ± 3 | 258 ± 3 |  |
| C=CC(C#CC)/N=C/NC | 10 ± 3 | 303 ± 9 |  |
| CC#CC(CC)N=C=NC | -6 ± 3 | 377 ± 3 |  |


**C[SiH2]C1=CC/C1=C(\C)Cl**

| product | reaction energy (kJ/mol) | barrier (kJ/mol) | kind |
|---|---|---|---|
| C=CC(=C=C(C)Cl)[SiH2]C | 24 ± 3 | 174 ± 3 | ring opening |
| C=C=C1CC=C1[SiH2]C.Cl | 143 ± 3 | 279 ± 3 | loss of hydrogen chloride |
| C[SiH2][C@]12C=C[C@H]1[C@]2(C)Cl | 89 ± 3 | 327 ± 9 |  |
| C[SiH2]C1=CC=C1C(C)Cl | 144 ± 3 | 355 ± 3 | [1,3] hydrogen shift |


**CSCC(F)C(=O)N[SiH3]**

| product | reaction energy (kJ/mol) | barrier (kJ/mol) | kind |
|---|---|---|---|
| CSCC(F)C(=N)O[SiH3] | 21 ± 3 | 76 ± 3 | [1,3] shift of a group |
| CSCC(F)/C(O)=N\[SiH3] | 70 ± 3 | 207 ± 3 | [1,3] hydrogen shift |
| CS/C=C/C(=O)N[SiH3].F | 42 ± 3 | 272 ± 3 | loss of hydrogen fluoride |
| CSC/C(F)=C(\O)N[SiH3] | 108 ± 3 | 292 ± 3 | [1,3] hydrogen shift |
| C=CSC.F.O=C=N[SiH3] | 88 ± 3 | 403 ± 3 |  |


**CO[C@]1(O)N[C@]1(O)S**

| product | reaction energy (kJ/mol) | barrier (kJ/mol) | kind |
|---|---|---|---|
| COC(N)(O)C(=O)S | -140 ± 2 | 123 ± 2 |  |
| COC(N)(O)C(O)=S | -122 ± 2 | 129 ± 2 |  |


**C=C[C@H](F)N1C(=C)[C@H]1C**

| product | reaction energy (kJ/mol) | barrier (kJ/mol) | kind |
|---|---|---|---|
| CC1N=C1CC/C=C/F | -23 ± 3 | 181 ± 3 | [3,3] sigmatropic shift |
| C=C/C=[N+]1/C(=C)[C-]1C.F | 178 ± 3 | 204 ± 3 | loss of hydrogen fluoride |